Calculated reactions, lowest barriers found (electronic energies, gas phase; reactants and products apart; machine-learned potential)

reaction, barrier, reaction energy (kcal/mol)
C[C@]1(O[C@H](O)C=O)CCN1 >> CC1(O)CCN1.O=CC=O  53.1 ± 0.7  15.1 ± 0.7
C=CC=C.N#CCC1CCC1 >> C/C=C\CC(C#N)C1CCC1  49.7 ± 2.1  -21.8 ± 0.8
C=CC=C.N#CCC1CCC1 >> C=CCCN=C=CC1CCC1  51.1 ± 0.8  11.4 ± 0.8
C=P(C)(C)C.COCCC#N >> COCCC1=NP(C)(C)(C)C1  16.2 ± 0.8  -6.9 ± 0.8
C=P(C)(C)C.COCCC#N >> C=P(C)(C)C/N=C\CCOC  71.9 ± 0.9  5.2 ± 0.8
C[Si](C)(C)CC#N.[N-]=[N+]=N >> C[Si](C)(C)CC(=N)N=[N+]=[N-]  21.5 ± 0.7  -7.8 ± 0.7
C[Si](C)(C)CC#N.[N-]=[N+]=N >> C[Si](C)(C)Cc1nnn[nH]1  28.6 ± 0.7  -22.0 ± 0.7
C[Si](C)(C)CC#N.[N-]=[N+]=N >> C[Si](C)(C)Cc1nn[nH]n1  34.1 ± 0.7  -23.0 ± 0.7
C[Si](C)(C)CC#N.[N-]=[N+]=N >> C[Si](C)(C)CC1=NN1.N#N  43.0 ± 0.7  -7.9 ± 0.7
C[Si](C)(C)CC#N.[N-]=[N+]=N >> C=C=N.C[Si](C)(C)N=[N+]=[N-]  44.1 ± 0.7  8.8 ± 0.7
C[Si](C)(C)CC#N.[N-]=[N+]=N >> CC#N.C[Si](C)(C)N=[N+]=[N-]  51.2 ± 0.7  -19.1 ± 0.7
C[Si](C)(C)CC#N.[N-]=[N+]=N >> C[Si](C)(C)CN=[N+]=[N-].[C-]#[NH+]  96.1 ± 0.7  33.4 ± 0.7